Calculated reactions, lowest barriers found (gas phase, no zero-point energy; products apart)

Start: C=CCC(Cl)C(C)C
  C=CCC=C(C)C.Cl   barrier 53.9 ± 0.6 kcal/mol   reaction energy 18.6 ± 0.6 kcal/mol  (loss of hydrogen chloride)
  C=C/C=C/C(C)C.Cl   barrier 54.1 ± 0.6 kcal/mol   reaction energy 15.2 ± 0.6 kcal/mol  (loss of hydrogen chloride)
  C=CC.CC(C)=CCl   barrier 62.1 ± 0.6 kcal/mol   reaction energy 22.4 ± 0.6 kcal/mol  (loss of propene)
  CC(C)[C@H]1C[C@H]1CCl   barrier 76.1 ± 2.1 kcal/mol   reaction energy 6.7 ± 0.6 kcal/mol